Isomers by computed energy, kcal/mol (gas phase, electronic energies; best shapes found; ±0.6 kcal/mol)

C=C1O[C@@H]2OC[C@@]1(C)N2C < C=C1OC(OC)N(C)C1=C < C=C1OC(OC)[N+](=C)[C-]1C < COC1OC2=C(CC2)N1C
0.0, 7.3, 30.7, 45.3

NN(C(=O)O)C(=O)O < N/N=C(\O)OC(=O)O < NO/C(O)=N/C(=O)O < O=C(O)N1NC1(O)O
0.0, 27.4, 29.3, 42.0

C=C1C(C)=CNC1S < C=C/C(C)=C\C(=N)S < C=C=C(C)CNC=S < CC#CCC(S)C=N < C=C=C(C)C(N)C=S < C=C=C(C)[C@@H]1N[C@H]1S
0.0, 7.2, 17.2, 26.5, 31.3, 42.2

C#CCC(=O)N(S)SN < C#C/C=C(/O)N(S)SN < C#CCC(=O)N([S-])[SH+]N
0.0, 16.2, 33.9

C/C(F)=C1\NC(N)(O)CO1 < C/C(F)=C(\N)OCC(=N)O < CC(F)=C=NC(N)(O)CO
0.0, 3.3, 21.8

C[C@H]1[C@@H]2C(=O)N[C@H]1OC2=O < C[C@@H]1C=NC(=O)[C@@H]1C(=O)O < C/C(=C\C(=O)O)CN=C=O < C[C@H]1C=C(O)O[C@@H]1N=C=O < C=C/C=N\C(=O)C=C(O)O
0.0, 4.9, 9.0, 24.1, 28.3

CC1=N[C@@H](Br)[C@@H]1S < CC(/C=C/Br)=N\S < CC(/C=C\Br)=N\S < CC1=CC(Br)N1S < CC1(Br)C=CN1S < CC1=[N+](S)[C-](Br)C1
0.0, 0.7, 3.1, 18.7, 21.8, 51.9

O=C(O)NC1CCC1 < CCC/C=N/C(=O)O < OC(O)=NC1CCC1
0.0, 1.3, 20.4

CC(O)(Cl)[Si](C)(C)Br < C[C@H](O)[Si@@](C)(Cl)CBr < C[Si@@H](Br)C[C@@](C)(O)Cl < CC[Si@@H](Br)[C@@](C)(O)Cl < C[Si@@H](CBr)[C@@](C)(O)Cl
0.0, 6.0, 7.1, 15.2, 40.7

C=N/C=C(/N)C(C)S < [C-]#[N+]C[C@@H](N)[C@@H](C)S < C[C@H]1S[C@H]2NC[C@]21N < C[C@@H](S)[C@@]1(N)C=NC1
0.0, 2.2, 9.3, 10.8